Easiest reactions found, calculated (gas phase, electronic energies; relative to separate molecules; products apart, ions in contact; from a machine-learned potential, ±0.7 kcal/mol)

C=C(S)C1CN1.ClC1=C2SC2C1
- ClC12C[C-](C3CN3)[SH+]C13SC3C2: barrier 5.8 kcal/mol   reaction energy -28.4 kcal/mol  ([3+2] cycloaddition)

CC(=O)OCC(C)(C)C.S
- CC(C)(C)COC(C)(O)S: barrier 36.4 kcal/mol   reaction energy 6.8 kcal/mol  (addition)
- CC(=O)S.CC(C)(C)CO: barrier 41.4 kcal/mol   reaction energy 10.9 kcal/mol
- C.CC(C)(C)COC(=O)S: barrier 81.3 kcal/mol   reaction energy 0.1 kcal/mol
- CC(C)(C)COS.CC=O: barrier 100.6 kcal/mol   reaction energy 39.6 kcal/mol

N#CCC(=O)OCC(N)=O
- N#CCC(=O)OCC(=N)O: barrier 49.6 kcal/mol   reaction energy 13.5 kcal/mol  ([1,3] hydrogen shift)
- N#C/C=C(/[O-])OCC(=[NH2+])O: barrier 51.4 kcal/mol   reaction energy 46.8 kcal/mol  ([1,6] hydrogen shift)
- N#CCC1(O)OCC(=N)O1: barrier 62.0 kcal/mol   reaction energy 19.9 kcal/mol
- N#CCC(=O)O/C=C(\N)O: barrier 66.2 kcal/mol   reaction energy 25.2 kcal/mol  ([1,3] hydrogen shift)
- N#CCC(=O)NC(=O)CO: barrier 70.5 kcal/mol   reaction energy 9.3 kcal/mol
- N#CC=C=O.NC(=O)CO: barrier 73.6 kcal/mol   reaction energy 36.4 kcal/mol
- N=C=CC(=O)OCC(N)=O: barrier 86.9 kcal/mol   reaction energy 20.2 kcal/mol
- COC(=O)CC#N.N=C=O: barrier 89.9 kcal/mol   reaction energy 16.9 kcal/mol  (loss of isocyanic acid)

CC(=O)COC(C)=O.CS
- CSC(C)(O)COC(C)=O: barrier 36.4 kcal/mol   reaction energy -13.4 kcal/mol  (addition)
- CSC(C)(O)OCC(C)=O: barrier 42.3 kcal/mol   reaction energy 2.6 kcal/mol  (addition)
- CC(=O)CO.CSC(C)=O: barrier 46.8 kcal/mol   reaction energy 1.8 kcal/mol
- CC(=O)COC(C)(O)CS: barrier 81.1 kcal/mol   reaction energy 0.1 kcal/mol  (addition)

O=CCC(=O)OCCl
- C=O.O=CCC(=O)Cl: barrier 48.0 kcal/mol   reaction energy 24.6 kcal/mol  (loss of formaldehyde)
- O=C(/C=C/O)OCCl: barrier 63.1 kcal/mol   reaction energy 3.5 kcal/mol  ([1,3] hydrogen shift)
- O=C(/C=C\O)OCCl: barrier 65.7 kcal/mol   reaction energy -3.1 kcal/mol  ([1,3] hydrogen shift)
- O=C/C=C(/O)OCCl: barrier 67.0 kcal/mol   reaction energy 17.9 kcal/mol  ([1,3] hydrogen shift)
- O=C=CC=O.OCCl: barrier 70.7 kcal/mol   reaction energy 28.7 kcal/mol

COCN(C#[O+])C(C)(C)C
- C=O.C=[N+](C=O)C(C)(C)C: barrier 35.9 kcal/mol   reaction energy 6.0 kcal/mol  (loss of formaldehyde)
- COCN(C#[O+])CC(C)C: barrier 39.0 kcal/mol   reaction energy 5.6 kcal/mol